Lowest calculated barriers found (gas phase, electronic energies; reactants and products apart; from a machine-learned potential, ±0.7 kcal/mol)

{
 "reactant": "C=C(N)SCF.NS[C@@H]1C[C@@H]1N",
 "reactions_kcal_mol": [
  {
   "product": "CC(=N)SCF.NS[C@@H]1C[C@@H]1N",
   "reaction_energy": -6.2,
   "barrier": 53.6
  }
 ]
}
{
 "reactant": "C1=CN=CCN=1.CC=C1CC1",
 "reactions_kcal_mol": [
  {
   "product": "C[C@@H]1C2(CC2)[C@]12C=N[C@H]1CN12",
   "reaction_energy": -51.0,
   "barrier": -0.4
  }
 ]
}
{
 "reactant": "CC(=O)NC=C=O.[CH2-][S+](C)C",
 "reactions_kcal_mol": [
  {
   "product": "[CH2-][S+](C)CC(=O)CNC(C)=O",
   "reaction_energy": -34.4,
   "barrier": 50.4,
   "type": "addition"
  }
 ]
}
{
 "reactant": "CC(=S)C(C)=S.ONC/N=C\\F",
 "reactions_kcal_mol": [
  {
   "product": "CC(=S)[C@@](C)(S)[C@H](F)/N=C/NO",
   "reaction_energy": -24.9,
   "barrier": 25.4,
   "type": "addition"
  }
 ]
}
{
 "reactant": "C=CC(O)(OC)/C(F)=C/C",
 "reactions_kcal_mol": [
  {
   "product": "C=CC(=O)/C(F)=C/C.CO",
   "reaction_energy": 7.4,
   "barrier": 41.1,
   "type": "loss of methanol"
  },
  {
   "product": "C/C=C(F)/C(O)=C\\C.C=O",
   "reaction_energy": 11.5,
   "barrier": 48.6,
   "type": "loss of formaldehyde"
  },
  {
   "product": "C=C/C(O)=C(\\F)CC.C=O",
   "reaction_energy": 12.4,
   "barrier": 49.2,
   "type": "loss of formaldehyde"
  },
  {
   "product": "C/C=C(O)/C(F)=C/C.C=O",
   "reaction_energy": 9.1,
   "barrier": 49.6,
   "type": "loss of formaldehyde"
  },
  {
   "product": "C=C[C@@]1(F)[C@H](C)[C@]1(O)OC",
   "reaction_energy": 10.7,
   "barrier": 62.9
  },
  {
   "product": "C/C=C\\F.C=CC(=O)OC",
   "reaction_energy": -3.5,
   "barrier": 73.4
  },
  {
   "product": "C=C=C(O)/C(F)=C/C.CO",
   "reaction_energy": 34.5,
   "barrier": 75.8,
   "type": "loss of methanol"
  },
  {
   "product": "C#C.CC/C(F)=C(/O)OC",
   "reaction_energy": 42.5,
   "barrier": 77.0,
   "type": "loss of acetylene"
  }
 ]
}
{
 "reactant": "CC1=C=CC[C@@H](Cl)[C@@H]1C",
 "reactions_kcal_mol": [
  {
   "product": "C=CC(Cl)CCC#CC",
   "reaction_energy": -5.9,
   "barrier": 48.2
  },
  {
   "product": "C#C/C(C)=C\\C.C=CCl",
   "reaction_energy": 18.4,
   "barrier": 48.4,
   "type": "retro-[4+2] cycloaddition"
  },
  {
   "product": "CC1=C=CCC=C1C.Cl",
   "reaction_energy": 17.4,
   "barrier": 56.4,
   "type": "loss of hydrogen chloride"
  },
  {
   "product": "CC1=C[C@H]2C[C@@H](Cl)[C@@H]1C2",
   "reaction_energy": -43.0,
   "barrier": 85.6
  }
 ]
}